[1,3] hydrogen shift: 10 computed examples (gas phase, electronic energies; closed-shell steps only; ±3 kJ/mol)

(reaction energy, barrier; kJ/mol)
Nc1nc(=O)[nH]cc1C(F)(F)F → Nc1nc(O)ncc1C(F)(F)F: -4, 154
Nc1nc(=O)[nH]cc1F → Nc1nc(O)ncc1F: -10, 154
C=CC(F)CC(=C)S → C=CC(F)CC(C)=S: -20, 238
CC/C(F)=C(\O)C/N=C/O → CCC(F)C(=O)C/N=C/O: -35, 274
C/C=C(/CNN)OCC(C)=O → C/C=C(/CNN)O/C=C(\C)O: +48, 288
CCC1COP(C)/C1=C/P → CC[C@@H]1COP(C)[C@H]1C=P: -1, 303
CC(C)C(N)CCl → C[C-](C)C([NH3+])CCl: +308, 313
CO/C(NC=O)=C(\C)N → [CH2-]/C([NH3+])=C(/NC=O)OC: +234, 318
COC[C@@H](N)C(=O)[C@H](C)F → COCC(N)/C(O)=C(/C)F: +42, 327
Nc1nc(=O)[nH]cc1C1CC1 → N=C1N=C([O-])[NH+]=CC1C1CC1: +181, 346